Isomers by computed energy, kcal/mol (gas phase, electronic energies; best shapes found; ±0.7 kcal/mol)

| isomer | energy |
|---|---|
| NCc1nccc(CO)n1 | 0.0 |
| OCC1=NC2(CN2)N=CC1 | 37.8 |
| OCC1=CC=NC2(CN2)N1 | 38.4 |
| N=C(/C=C\N=C=CN)CO | 58.7 |

| isomer | energy |
|---|---|
| N=CCSC(=N)N | 0.0 |
| C/C=N/NC(N)=S | 3.4 |
| C=CNNC(N)=S | 16.1 |
| C=CN/N=C(\N)S | 27.9 |
| C=CNNC(=N)S | 30.0 |
| C=CN[NH2+]C(=N)[S-] | 43.5 |
| C/C=[NH+]\NC(=N)[S-] | 45.8 |

| isomer | energy |
|---|---|
| CC(=O)Nc1ccnc(CCl)n1 | 0.0 |
| CC(=O)/N=c1\ccnc(CCl)[nH]1 | 14.0 |
| CC(=O)NC1=CC=N/C(=C/Cl)N1 | 22.8 |
| CC(=O)/N=C1/CC=NC(CCl)=N1 | 36.0 |
| CC(=O)/N=C1\CC=NC(CCl)=N1 | 38.0 |

| isomer | energy |
|---|---|
| C=CCC1CC(=C)C(C)=C1C | 0.0 |
| C=C/C=C(C)\C(C)=C/CC=C | 20.8 |
| C=CC/C=C(/C)C(C)=C1CC1 | 40.4 |

| isomer | energy |
|---|---|
| CPC1=C(CS)C(C)(N)CC1 | 0.0 |
| CP[C@@H]1CC[C@](C)(N)[C@]12CS2 | 2.9 |
| CP[C@@H]1CC[C@@]2(C)N[C@@]12CS | 11.1 |
| CC/C(PC)=C(/CS)C(C)=N | 15.0 |

| isomer | energy |
|---|---|
| C[C@@H](Cl)[C@]1(C)CCCC1=S | 0.0 |
| C=C[C@](C)(C(C)=S)[C@@H](C)Cl | 21.6 |
| C/C(Cl)=C(\C)CCCC=S | 21.9 |